Easiest reactions found, calculated (electronic energies, gas phase; reactants and products apart; closed-shell steps only)

Reactions of CCC(=C=C=O)C1CC1
1. C=C/C=C(\C=C=O)CC; activation energy 48.7 ± 2.0 kcal/mol   ΔE = -21.1 ± 0.4 kcal/mol
2. C/C=C(\C#CO)C1CC1; activation energy 77.7 ± 0.4 kcal/mol   ΔE = 18.1 ± 0.4 kcal/mol

Reactions of N[C@H]1NC[C@H](S)N1
1. N[C@H]1NC[C@H]([S-])[NH2+]1; activation energy 29.9 ± 0.5 kcal/mol   ΔE = 16.6 ± 0.5 kcal/mol
2. NC1N=CCN1.S; activation energy 41.5 ± 0.5 kcal/mol   ΔE = 13.1 ± 0.5 kcal/mol
3. N=CNCC(N)S; activation energy 45.1 ± 0.5 kcal/mol   ΔE = -1.8 ± 0.5 kcal/mol
4. N.SC1CN=CN1; activation energy 53.5 ± 0.5 kcal/mol   ΔE = 3.3 ± 0.5 kcal/mol
5. N.SC1CNC=N1; activation energy 58.8 ± 0.5 kcal/mol   ΔE = 5.5 ± 0.5 kcal/mol
6. N/C=N\C(S)CN; activation energy 63.9 ± 0.5 kcal/mol   ΔE = -0.6 ± 0.5 kcal/mol
7. CNC(N)NC=S; activation energy 76.7 ± 0.5 kcal/mol   ΔE = -1.2 ± 0.5 kcal/mol

Reactions of C=CC/C=C/Cl.CN(N)CC=O
1. C=CCC(CCl)NN(C)CC=O; activation energy 51.2 ± 0.8 kcal/mol   ΔE = -21.1 ± 0.8 kcal/mol

Reactions of CCCN(CO)OCCN
1. CCC/N=C\O.NCCO; activation energy 61.4 ± 0.7 kcal/mol   ΔE = -25.0 ± 0.7 kcal/mol
2. CC/C=N\CO.NCCO; activation energy 64.5 ± 0.7 kcal/mol   ΔE = -15.1 ± 0.7 kcal/mol
3. CCC/N=C/O.NCCO; activation energy 67.5 ± 0.7 kcal/mol   ΔE = -28.5 ± 0.7 kcal/mol
4. CCN(CO)COCCN; activation energy 93.3 ± 0.8 kcal/mol   ΔE = -24.6 ± 0.7 kcal/mol

Reactions of C=C=C(C(=C)C)C(C)(C)OC
1. C=CC(C(=C)C)=C(C)C.C=O; activation energy 45.2 ± 0.5 kcal/mol   ΔE = -0.7 ± 0.5 kcal/mol
2. C=C1[C@]2(C)C[C@@]12C(C)(C)OC; activation energy 61.2 ± 0.5 kcal/mol   ΔE = 19.7 ± 0.5 kcal/mol
3. C=C=C1C(C)(C)COC1(C)C; activation energy 61.5 ± 2.0 kcal/mol   ΔE = -22.1 ± 0.5 kcal/mol
4. C=C=C=C(C)CC.CC(C)=O; activation energy 85.6 ± 0.4 kcal/mol   ΔE = 6.2 ± 0.4 kcal/mol
5. C.C#CC(=C=C)C(C)(C)OC; activation energy 119.1 ± 0.4 kcal/mol   ΔE = 35.0 ± 0.5 kcal/mol

Reactions of C=C=NC(=N)Cl.O=C1NON1Br
1. C=C=NC(N)(Cl)OC1=NON1Br; activation energy 12.6 ± 0.8 kcal/mol   ΔE = -0.4 ± 0.8 kcal/mol

Reactions of C=C1NC(=C=O)S1.COCC(C)P
1. C=C1N[C@]([C]O)(P[C@@H](C)COC)S1; activation energy 41.4 ± 0.9 kcal/mol   ΔE = 4.7 ± 0.9 kcal/mol

Reactions of CO[C@H]1N=C(Br)[C@@]2(S)C[C@@H]12
1. COC1=NC(Br)=C(S)CC1; activation energy 53.9 ± 0.7 kcal/mol   ΔE = -22.8 ± 0.7 kcal/mol
2. COC1CCC(=S)C(Br)=N1; activation energy 61.5 ± 0.7 kcal/mol   ΔE = -10.3 ± 0.7 kcal/mol
3. C=O.S[C@]12C[C@H]1C=N[C@@H]2Br; activation energy 62.2 ± 0.7 kcal/mol   ΔE = 14.7 ± 0.7 kcal/mol
4. CO[C@H]1N[C@]2(Br)S[C@@]23C[C@@H]13; activation energy 82.8 ± 0.7 kcal/mol   ΔE = 24.3 ± 0.7 kcal/mol